[1,3] hydrogen shift, calculated barrier and reaction energy (gas phase, no zero-point energy; closed-shell steps only)

barrier, reaction energy in kJ/mol
C=C(C)C(C)=C=C(C)COP | C=C(C)/C(C)=C/C(C)=C/OP | 275 ± 3 | -46 ± 3
CSN(S)C(C)=O | C[SH+]N([S-])C(C)=O | 152 ± 2 | 137 ± 2
NC/N=C(\O)S | NCNC(O)=S | 140 ± 2 | -63 ± 2
COC[NH+]1CC1C1CC1 | C[OH+]CN1CC1C1CC1 | 163 ± 3 | 128 ± 3
CCOC(C)=C=NN | CCO/C(C)=C\N=N | 208 ± 3 | -60 ± 2
O=CCN(O)CBr | O/C=C/N(O)CBr | 287 ± 2 | 37 ± 2
CC(=O)OC1CCO1 | C=C(O)OC1CCO1 | 310 ± 1 | 103 ± 1
C=C=C(C=O)CC(C)CN | C=C/C(C=O)=C\C(C)CN | 311 ± 3 | -46 ± 3
CC(=N)CNC(C)(C)O | C=C(N)CNC(C)(C)O | 386 ± 3 | 16 ± 3
CCCC(=O)C(C)PC | CCC/C(O)=C(\C)PC | 285 ± 3 | 35 ± 3